Isomers by computed energy, kJ/mol (gas phase, electronic energies; best shapes found; ±2 kJ/mol)

isomer,energy
C[C@H]1C[C@H](S)O[C@@H](CCl)O1,0
C[C@H]1C[C@H](S)OC[C@@H](Cl)O1,43
C[C@@H](CC=S)O[C@@H](O)CCl,50
C=CC[C@H](S)O[C@H](O)CCl,67
C[C@@H](C[C@@H](O)S)O/C=C/Cl,88
C[C@H](O)C[C@H](S)O/C=C/Cl,98

isomer,energy
CNC1(CF)CCNN1,0
C[NH2+]C1([CH-]F)CCNN1,261
CNC1(CF)C[CH-]N[NH2+]1,313

isomer,energy
CS(=O)CC1CS1,0
CS(=O)/C=C/CS,15
C[S+](O)/C=C/[CH-]S,102
C[S+](O)[CH-]C1CS1,109
[CH2-][S+](O)/C=C/CS,139
C[S+](O)/[C-]=C/CS,174

isomer,energy
CC1=CCC(C#N)=N1,0
CC1C=CC(C#N)=N1,8
C=C1CCC(C#N)=N1,14
C=C1C(C#N)=NC1C,128
CC1=N[C@]2(C#N)C[C@H]12,180

isomer,energy
CN(C)C(F)CON,0
CN(C)C(CF)ON,16
C[NH+](C)C([CH-]F)ON,287

isomer,energy
C[C@@H]1C[C@H]2C[C@@H]1S[C@]2(C)CN,0
C=C1S[C@](C)(CN)CC[C@H]1C,39
C[C@@]1(CN)CC[C@H]2CC[C@H]2S1,72
C=C(CN)CCC(C)C(C)=S,118
C=C(S)C(C)C/C=C(\C)CN,131
C=C(CN)CCC(C)C(=C)S,136
C=C=C(C)CCC(C)(S)CN,174
C[C@@H]1CC[C@]2(C)S[C@@H]1C[C@@H]2N,330

isomer,energy
CC(=N)C1CN1N,0
C=C(N)C1CN1N,11
C/C([NH-])=C1/CN1[NH3+],253

isomer,energy
COCCC1CS1,0
COCC/C=C\S,10
COC/C=C/CS,17

isomer,energy
CC1[BH2-]C=[NH+]C1,0
CC1C[NH+]2[BH2-]C12,35
B[C@H]1NC[C@H]1C,105

isomer,energy
C=C1OCCC1(N)F,0
C=C(OCC)C(=N)F,50
C=COCCC(=N)F,52
C[C@]12N[C@@]1(F)CCO2,65
N[C@]12CCO[C@@]1(F)C2,89